Addition, calculated (electronic energies, gas phase; relative to separate molecules; closed-shell steps only; machine-learned potential)

(barrier, reaction energy; kcal/mol)
C=Cc1cccs1.Cl | ClCCc1cccs1 | 45.0 ± 0.6 | -15.9 ± 0.6
C=Cc1ccc(Cl)cc1.CN | C/C=C1\C=CC(Cl)=CC1NC | 74.9 ± 0.9 | 12.1 ± 0.8
BO.C=CC(=C)C | BOCC=C(C)C | 50.9 ± 0.5 | -10.5 ± 0.5
C#CC=C.Cl | C#CC(C)Cl | 41.3 ± 0.4 | -15.8 ± 0.3
BC.C=Cc1ccc(Cl)cc1 | C=C[C@]1(BC)C=C[C@H](Cl)C=C1 | 41.8 ± 0.8 | 3.1 ± 0.8
C=CSC.[SiH4] | CSCC[SiH3] | 48.8 ± 0.4 | -28.5 ± 0.3
C=Cc1ccc(C(F)(F)F)cc1.F | FCCc1ccc(C(F)(F)F)cc1 | 50.5 ± 0.9 | -10.8 ± 0.9
C=CC(C)(C)C.O=CO | CC(C)(C)CCOC=O | 37.8 ± 0.4 | -15.2 ± 0.4
C=CC1CCC1.C=CO | O=CCCCC1CCC1 | 30.9 ± 0.4 | -31.7 ± 0.4
C=Cc1ccccc1.F | FCCc1ccccc1 | 50.3 ± 0.6 | -11.1 ± 0.6